Computed reactions, easiest found (electronic energies, gas phase; products apart, ions in contact; closed-shell steps only)

Reactions of C/C=C(\C)C(C)=C=C(N)O
  C/C=C(\C)C(C)=C=C=O.N   barrier 40.2 ± 0.7 kcal/mol, ΔE = 8.4 ± 0.7 kcal/mol
  C/C=C\C.CC#CC(N)=O   barrier 53.5 ± 0.8 kcal/mol, ΔE = 3.4 ± 0.7 kcal/mol
  C/C=C(\C)C(C)=C=C=N.O   barrier 63.4 ± 0.7 kcal/mol, ΔE = 17.2 ± 0.7 kcal/mol
  C=C/C(C)=C(C)\C=C(/N)O   barrier 63.5 ± 0.7 kcal/mol, ΔE = -16.9 ± 0.7 kcal/mol
  C.C/C=C(\C)C#CC(N)=O   barrier 64.6 ± 0.7 kcal/mol, ΔE = -3.1 ± 0.7 kcal/mol
Reactions of CCCC(C)C(Br)=C=C=O
  C/C=C/CC.O=CC#CBr   barrier 66.0 ± 0.7 kcal/mol, ΔE = 39.3 ± 0.7 kcal/mol
  C=CCCC.O=CC#CBr   barrier 67.6 ± 0.7 kcal/mol, ΔE = 41.5 ± 0.7 kcal/mol
Reactions of C=CCC1=C(C)CC=N1
  C=CCC1=NC=CC1C   barrier 30.1 ± 0.6 kcal/mol, ΔE = 0.9 ± 0.6 kcal/mol
  CC1=CC=N[C@]12C[C@@H]2C   barrier 49.5 ± 0.6 kcal/mol, ΔE = -0.1 ± 0.6 kcal/mol
  C[C@]12C[C@@H]3C[C@H]1CC2=N3   barrier 60.5 ± 0.6 kcal/mol, ΔE = 28.5 ± 0.6 kcal/mol
  C#C.C=C1N=CCC1C   barrier 70.7 ± 0.6 kcal/mol, ΔE = 41.1 ± 0.6 kcal/mol
Reactions of [O-]/C(O)=N/Cc1cccs1
  O.O=[C-]/N=C\c1cccs1   barrier 32.8 ± 0.7 kcal/mol, ΔE = 21.8 ± 0.7 kcal/mol
  O.O=C=NCc1[c-]ccs1   barrier 34.8 ± 0.7 kcal/mol, ΔE = 30.4 ± 0.7 kcal/mol
  O=C=NCC1(O)C=C[CH-]S1   barrier 42.4 ± 0.7 kcal/mol, ΔE = 36.3 ± 0.7 kcal/mol
Reactions of C=C[C@]12N=C[C@H](N[C@@H]1C)O2
  C=Cc1ncco1.CC=N   barrier 25.6 ± 0.7 kcal/mol, ΔE = 0.1 ± 0.7 kcal/mol
  C=C=C1N=C[C@@H](O)N[C@@H]1C   barrier 72.0 ± 0.7 kcal/mol, ΔE = 13.2 ± 0.7 kcal/mol
  C=C=C1O[C@H](C=N)N[C@@H]1C   barrier 93.9 ± 0.7 kcal/mol, ΔE = 20.4 ± 0.7 kcal/mol
  C=CC1(C=C)N=CC(N)O1   barrier 94.2 ± 0.7 kcal/mol, ΔE = 2.7 ± 0.7 kcal/mol
Reactions of CN(O)C(C)(C)N
  C=NC(C)(C)N.O   barrier 62.7 ± 0.5 kcal/mol, ΔE = -21.7 ± 0.5 kcal/mol
  C=C(C)N(C)O.N   barrier 73.5 ± 0.5 kcal/mol, ΔE = 18.0 ± 0.5 kcal/mol
  CN1CC1(C)N.O   barrier 87.1 ± 2.1 kcal/mol, ΔE = -4.6 ± 0.5 kcal/mol
Reactions of C/C(=C/CO)OCN
  C=N.CC(=O)CCO   barrier 36.3 ± 0.6 kcal/mol, ΔE = 2.3 ± 0.6 kcal/mol
  C/C(O)=C/CO.C=N   barrier 50.2 ± 0.6 kcal/mol, ΔE = 12.0 ± 0.6 kcal/mol
  C=CC(C)(O)OCN   barrier 59.2 ± 0.6 kcal/mol, ΔE = -3.9 ± 0.6 kcal/mol
  C[C@H](OCN)[C@H]1CO1   barrier 81.7 ± 0.6 kcal/mol, ΔE = 12.7 ± 0.6 kcal/mol
Reactions of SN1OCC1C1=CN1
  [O-]CC(N=[SH+])C1=CN1   barrier 22.9 ± 2.1 kcal/mol, ΔE = 20.2 ± 2.1 kcal/mol
  C=O.S/N=C\C1=CN1   barrier 26.1 ± 2.1 kcal/mol, ΔE = -30.3 ± 0.6 kcal/mol
  OCC(N=S)C1=CN1   barrier 34.6 ± 0.6 kcal/mol, ΔE = -31.8 ± 2.1 kcal/mol